Calculated reactions (gas phase, electronic energies; ±0.6 kcal/mol)

reaction, barrier (kcal/mol)
CCC(=C=CCl)OP -> CC[C-](/C=C\Cl)[O+]=P | 24.1
CCC(=C=CCl)OP -> CC[C-](/C=C/Cl)[O+]=P | 26.2
CCC(=C=CCl)OP -> CCC(=O)/C(P)=C\Cl | 30.8
CCC(=C=CCl)OP -> CCC#CCCl.O=P | 37.9
O=C1ON=C2CCCN2O1 -> O=C=O.O=NC1=NCCC1 | 31.0
O=C1ON=C2CCCN2O1 -> O=C(O)O/N=C1/CCC=N1 | 65.5
O=C1ON=C2CCCN2O1 -> O=C1ONC2=CCCN2O1 | 84.7